Calculated barriers (gas phase, electronic energies; relative to separate molecules; machine-learned potential, ±0.03 eV)

Start: C=C=C/C=C/O.CC(N)O[SiH3]
* C=C/C=C\[C@H](O)[SiH2]O[C@@H](C)N, barrier 1.13 eV
* C=C(/C=C\CO)[SiH2]OC(C)N, barrier 1.14 eV

---

Start: C=C(C)P(C)F.COn1cnc(Br)c1
* CON1[C@H]2C[C@@](C)(P(C)F)[C@@H]1C(Br)=N2, barrier 0.93 eV